Isomers, calculated energies in kcal/mol (electronic energies, gas phase; best shapes found; from a machine-learned potential)

| isomer | energy |
|---|---|
| CC1(O)OCCC1=N | 0.0 |
| CC(=O)C(=N)CCO | 2.8 ± 0.6 |
| C/C(O)=C(/N)CC=O | 4.6 ± 0.6 |
| C=C(O)C(=N)CCO | 8.8 ± 0.6 |
| CC1(O)[OH+]CC=C1[NH-] | 59.9 ± 0.6 |

| isomer | energy |
|---|---|
| NCC=[NH2+] | 0.0 |
| N=CC[NH3+] | 2.3 ± 0.3 |
| N/C=C/[NH3+] | 7.7 ± 0.3 |
| [NH3+]C1CN1 | 24.2 ± 0.3 |

| isomer | energy |
|---|---|
| N=C(CC[NH3+])C(=O)O | 0.0 |
| NCCC(=[NH2+])C(=O)O | 2.8 ± 0.6 |
| NC1=CC[NH2+]C1(O)O | 10.8 ± 0.6 |
| N=C(CCN)C(O)=[OH+] | 26.7 ± 0.6 |

| isomer | energy |
|---|---|
| C[S+](O)/C=C\N | 0.0 |
| CS(=O)CC=[NH2+] | 2.2 ± 0.4 |
| C[S+](O)CC=N | 3.7 ± 0.4 |
| [CH2-][S+](O)CC=[NH2+] | 29.6 ± 0.4 |

| isomer | energy |
|---|---|
| CC[C@]1(C)CO[C@H](O)[C@H]1Cl | 0.0 |
| CC[C@]1(C)CO[C@@H](O)[C@@H]1Cl | 0.3 ± 0.7 |
| CCC(C)(CO)/C(Cl)=C/O | 12.2 ± 0.7 |

| isomer | energy |
|---|---|
| CSCO/C=N/CBr | 0.0 |
| CSCOC(Br)C=N | 4.6 ± 0.6 |
| CSCOC/N=C/Br | 10.5 ± 0.6 |
| CSCO[C@H]1N[C@H]1Br | 21.0 ± 0.6 |

| isomer | energy |
|---|---|
| CNN(C#N)C(C)O | 0.0 |
| CNN1C(=N)CC1O | 3.7 ± 0.6 |
| CC(O)N1C(=N)N1C | 19.2 ± 0.6 |

| isomer | energy |
|---|---|
| C=C(SC)C(=O)O | 0.0 |
| CS[C]C=C(O)O | 41.5 ± 0.5 |
| CSC1=CC1(O)O | 51.5 ± 0.5 |
| CSC1=C(O)C1O | 57.9 ± 0.5 |

| isomer | energy |
|---|---|
| CC1CC=CCC1=N | 0.0 |
| CC1=C(N)CC=CC1 | 0.8 ± 0.6 |
| C[C@]12C[C@H]1CCC2=N | 6.9 ± 0.6 |
| C=C1CC[C@H]2C[C@@]12N | 15.4 ± 0.6 |
| C[C@]12C[C@H]1C=C[C@H]2N | 17.6 ± 0.6 |
| C/C=C\CC(C)=C=N | 30.5 ± 0.6 |

| isomer | energy |
|---|---|
| ClC1=C(Cl)[C@@](Cl)(Br)S[C@@H]1Cl | 0.0 |
| S=C(Cl)C(Cl)/C(Cl)=C(\Cl)Br | 15.6 ± 0.7 |
| Cl[C@H]1[C@@]2(Cl)[C@]1(Cl)S[C@]2(Cl)Br | 30.1 ± 0.7 |
| Cl[C@@H]1C(Cl)(Cl)[C@@]12S[C@]2(Cl)Br | 37.4 ± 0.7 |
| Cl[C@@H]1[C@@]2(Cl)S[C@]1(Cl)[C@]2(Cl)Br | 38.4 ± 0.7 |
| SC(Cl)(Br)C1(Cl)C(Cl)=C1Cl | 48.3 ± 0.7 |